Calculated reactions (electronic energies, gas phase)

Start: CSCC(=O)C1CO1

| product | barrier (kJ/mol) |
|---|---|
| C=C(O)C1CO1.C=S | 201 ± 2 |
| CSCC(=O)CC=O | 242 ± 9 |
| CSC/C(O)=C1/CO1 | 303 ± 2 |
| CS/C=C(\O)C1CO1 | 306 ± 2 |